Loss of water: 15 computed examples (gas phase, electronic energies; products apart; closed-shell steps only; from a machine-learned potential)

(barrier, reaction energy; kJ/mol)
CC1(O)C=NCN1 | C=C1C=NCN1.O | 219 ± 2 | +52 ± 2
NC(/C=C/O)CO | C=C(N)/C=C/O.O | 315 ± 2 | +21 ± 2
CC/C=C(\Cl)OC(O)(O)S | CC/C=C(\Cl)OC(=O)S.O | 180 ± 3 | -24 ± 3
CCC(O)[Si](C)(C)C | C/C=C\[Si](C)(C)C.O | 286 ± 2 | +35 ± 2
CNCC(C)NCO | O.[CH]NC(C)CNC | 206 ± 2 | +189 ± 2
NCCNCCCC(O)S | NCCNCCCC=S.O | 179 ± 3 | +55 ± 3
CC(C)CC(O)[Si](C)(C)C | CC(C)/C=C\[Si](C)(C)C.O | 281 ± 3 | +30 ± 3
CC(=C=CNO)OC#N | CC(=C=C=N)OC#N.O | 290 ± 3 | -94 ± 3
CC[C@H]1C[C@@]1(C)O | C=C1CC1CC.O | 337 ± 1 | +104 ± 1
C=C(S)[C@H](CC)[C@@H](O)CO | C=C(S)/C(=C\CO)CC.O | 305 ± 3 | +54 ± 3
NC1=C(O)CCN1O | NC1=NCC=C1O.O | 142 ± 2 | -152 ± 2
C[Si](C)(C)C(O)CCF | C[Si](C)(C)/C=C/CF.O | 285 ± 3 | +44 ± 3
C[C@]1(O)COCC[C@]1(C)F | C=C1COCCC1(C)F.O | 319 ± 3 | +83 ± 3
CCC1NNCN1O | CCC1=NCNN1.O | 242 ± 2 | -136 ± 2
C=C1SCCC1O | C=C1C=CCS1.O | 289 ± 2 | +37 ± 2